Isomers, calculated energies in kcal/mol (gas phase, no zero-point energy; best shapes found; ±0.6 kcal/mol)

| isomer | energy |
|---|---|
| CC(C=N)/C=C(\F)CCl | 0.0 |
| N=CC/C=C/C(F)CCl | 0.9 |
| CC(N)/C=C/C(F)=C/Cl | 0.9 |
| CC(N)/C=C/C(F)=C\Cl | 1.4 |
| NCC/C=C/C(F)=C\Cl | 4.1 |
| N[C@@H]1C[C@@H]1/C=C(\F)CCl | 8.9 |

| isomer | energy |
|---|---|
| CCC1=CCCC=C1C | 0.0 |
| CCC1=C(C)C=CCC1 | 0.3 |
| CCC1CC=CC=C1C | 1.3 |
| CC1=CCCCC12CC2 | 7.9 |
| CC[C@@]12C[C@@H]1CC=C2C | 9.9 |